Calculated relative energies of isomers, kcal/mol (gas phase, electronic energies; best shapes found; from a machine-learned potential, ±0.6 kcal/mol)

C=C(N)C(=C)OC=O < C=C1OCOCC1=N < C=C=C(N)COC=O < C=C1OCC1(N)C=O < C=C1O[C@H]2OC[C@@]12N
0, 13, 16, 20, 34

---

C=C(C)C(C)NC(C)=O < C=C(C)C(C)/N=C(/C)O ≈ CC(=O)N1C(C)C1(C)C < C=CC(C)(C)/N=C(/C)O
0, 13, 13, 15

---

FC12C[SiH2]SC1=CC=N2 < FC12C[SiH2]N1C=CC2=S < F[C@]12C[SiH2][C@H](C=N1)C2=S < FC12C[SiH2]N=CC=C1S2
0, 15, 21, 27

---

N=C1C=NCC1=O < C=N[C@H]1[C@@H]2C(=O)N12 < C=N/C=[NH+]/C#C[O-] < C=N/C=[NH+]\C#C[O-] < C=NC1NC1=C=O
0, 51, 53, 55, 56